Lowest calculated barriers found (electronic energies, gas phase; products in contact; closed-shell steps only; from a machine-learned potential)

# NC(=O)C=[OH+]
  [NH3+]C(=O)C=O   activation energy 9.1 ± 0.4 kcal/mol, ΔE -10.4 ± 0.4 kcal/mol
  C=[OH+].N=C=O   activation energy 47.8 ± 0.4 kcal/mol, ΔE -3.8 ± 0.4 kcal/mol
  NC(O)=C=[OH+]   activation energy 50.5 ± 0.4 kcal/mol, ΔE +24.5 ± 0.3 kcal/mol
  N=C(O)C=[OH+]   activation energy 56.5 ± 0.4 kcal/mol, ΔE +2.6 ± 0.4 kcal/mol

# Cc1ccc(C=[OH+])cc1
  [OH+]=CC1=C[C@H]2C[C@H]2C=C1   activation energy 84.2 ± 2.0 kcal/mol, ΔE +33.6 ± 0.4 kcal/mol

# OB(O)C=[OH+]
  OB1OC1[OH2+]   activation energy 70.2 ± 0.3 kcal/mol, ΔE +44.1 ± 0.4 kcal/mol
  OB[OH2+].[C-]#[O+]   activation energy 79.3 ± 0.3 kcal/mol, ΔE +9.2 ± 0.4 kcal/mol

# [OH+]=CC1CCC1
  C1=CCC1.C=[OH+]   activation energy 36.0 ± 0.3 kcal/mol, ΔE +28.8 ± 0.2 kcal/mol
  C[CH+]C/C=C\O   activation energy 36.9 ± 0.2 kcal/mol, ΔE +11.5 ± 0.2 kcal/mol
  [OH2+]C=C1CCC1   activation energy 60.4 ± 0.2 kcal/mol, ΔE +20.4 ± 0.2 kcal/mol
  [OH2+][C@@H]1[C@@H]2CC[C@H]12   activation energy 60.4 ± 0.3 kcal/mol, ΔE +23.4 ± 0.2 kcal/mol

# [OH+]=CCl
  C#[O+].Cl   activation energy 48.4 ± 0.2 kcal/mol, ΔE +14.4 ± 0.2 kcal/mol
  [H][H].[O+]#CCl   activation energy 88.5 ± 0.2 kcal/mol, ΔE +36.3 ± 0.2 kcal/mol

# O=[N+]([O-])C=[OH+]
  O=C[N+](=O)O   activation energy 0.9 ± 0.4 kcal/mol, ΔE -19.2 ± 0.3 kcal/mol
  N#[O+].O=CO   activation energy 8.5 ± 0.4 kcal/mol, ΔE -62.0 ± 0.4 kcal/mol
  [O-][N+](O)=C=[OH+]   activation energy 43.7 ± 0.3 kcal/mol, ΔE +21.2 ± 0.3 kcal/mol